Lowest calculated barriers found (electronic energies, gas phase; reactants and products apart)

CCCC(=O)/C(C)=C\N

| product | barrier (kcal/mol) | reaction energy (kcal/mol) | kind |
|---|---|---|---|
| CCC/C(O)=C(\C)C=N | 9.8 ± 0.6 | +6.5 ± 0.6 | [1,5] hydrogen shift |
| CC(=C=O)C=N.CCC | 78.2 ± 0.7 | +31.6 ± 0.6 |  |

* * *

C=C(C)C1(O)NO1

| product | barrier (kcal/mol) | reaction energy (kcal/mol) | kind |
|---|---|---|---|
| C=C(C)/C(O)=[NH+]/[O-] | 36.4 ± 0.5 | -12.0 ± 0.5 | ring opening |
| C=C(C)C(=O)NO | 41.0 ± 0.5 | -21.5 ± 0.5 |  |
| C=C(C)/C(O)=[NH+]\[O-] | 41.4 ± 0.5 | -0.1 ± 0.5 | ring opening |
| C=C(C)C(=O)ON | 49.2 ± 0.5 | -22.0 ± 0.5 |  |

* * *

C/N=C\C(C)([SiH3])C=S

| product | barrier (kcal/mol) | reaction energy (kcal/mol) | kind |
|---|---|---|---|
| C=N[C@@H]1[C@H](S)[C@]1(C)[SiH3] | 31.9 ± 0.6 | +3.5 ± 0.6 |  |
| C[C@@]1([SiH3])C=NC[C@@H]1S | 49.7 ± 0.6 | -22.9 ± 0.6 |  |
| C=N/C=C(\C)C=S.[SiH4] | 52.0 ± 0.6 | +16.2 ± 0.6 |  |
| C=C(/C=N\C)[SiH2]CS | 56.2 ± 0.6 | -8.5 ± 0.6 |  |

* * *

NCC(N)(Cl)N[SiH3]

| product | barrier (kcal/mol) | reaction energy (kcal/mol) | kind |
|---|---|---|---|
| Cl.N/C=C(\N)N[SiH3] | 21.9 ± 0.5 | +19.0 ± 0.5 | loss of hydrogen chloride |
| Cl.NC/C(N)=N\[SiH3] | 54.3 ± 0.5 | +11.4 ± 0.5 | loss of hydrogen chloride |

* * *

CC1=C(S)N(O)N1C.[SiH3]C1C=CC1

| product | barrier (kcal/mol) | reaction energy (kcal/mol) | kind |
|---|---|---|---|
| CN1N(O)C(=S)[C@@]1(C)[C@H]1CC[C@@H]1[SiH3] | 16.1 ± 0.9 | -41.9 ± 0.9 | addition |

* * *

OCC1=CCCOO1

| product | barrier (kcal/mol) | reaction energy (kcal/mol) | kind |
|---|---|---|---|
| C=CC(=O)CO.C=O | 11.2 ± 0.3 | -37.1 ± 0.3 | retro-[4+2] cycloaddition |